Computed activation energies (gas phase, electronic energies; ±2 kcal/mol)

C/N=[C:1]1/[C@H:2]2C[C@:3]12N=S → CN=[C:1]=[CH:2]C[C:3]#[N+][S-] (rearrangement): broken C1-C3, C2-C3; Ea = 11 kcal/mol